Calculated reactions, lowest barriers found (gas phase, electronic energies; products apart; closed-shell steps only; from a machine-learned potential)

{
  "reactant": "c1ccc(OCCC2CC2)cc1",
  "reactions_kcal_mol": [
    {
      "product": "C=CC1CC1.O=C1C=CC=CC1",
      "barrier": 59.7,
      "reaction_energy": 33.4,
      "error": 0.5
    },
    {
      "product": "O=C1C=CC=CC1CCC1CC1",
      "barrier": 78.7,
      "reaction_energy": 10.2,
      "error": 0.7,
      "type": "[1,3] shift of a group"
    }
  ]
}

{
  "reactant": "c1cc(CCC2CO2)ccn1",
  "reactions_kcal_mol": [
    {
      "product": "O=CCCCc1ccncc1",
      "barrier": 61.0,
      "reaction_energy": -21.8,
      "error": 2.1
    },
    {
      "product": "CC(=O)CCc1ccncc1",
      "barrier": 62.6,
      "reaction_energy": -28.9,
      "error": 2.2
    },
    {
      "product": "OC/C=C/Cc1ccncc1",
      "barrier": 64.2,
      "reaction_energy": -9.4,
      "error": 0.8
    }
  ]
}